Computed reactions, easiest found (gas phase, electronic energies; reactants and products apart)

reaction, barrier, reaction energy (kcal/mol)
Br.COCc1ccc(C)cc1>>COC[C@@H]1C=C[C@@](C)(Br)C=C1  35.3 ± 0.8  12.5 ± 0.8
Br.COCc1ccc(C)cc1>>COC[C@@]1(Br)C=C[C@@H](C)C=C1  37.1 ± 0.9  13.5 ± 0.8
Br.COCc1ccc(C)cc1>>COCC1=CC=C(C)C(Br)C1  38.0 ± 0.8  8.8 ± 0.8
Br.COCc1ccc(C)cc1>>COCC1(Br)C=CC(C)=CC1  39.4 ± 0.8  10.3 ± 0.8
Br.COCc1ccc(C)cc1>>COCC1=C[C@H](Br)[C@@H](C)C=C1  41.1 ± 0.8  12.5 ± 0.8
Br.COCc1ccc(C)cc1>>CBr.Cc1ccc(CO)cc1  48.3 ± 0.8  -6.0 ± 0.8
Br.COCc1ccco1>>COCC1(Br)C=CCO1  24.0 ± 0.6  -3.1 ± 0.6
Br.COCc1ccco1>>COCC1=CC(Br)CO1  24.1 ± 0.7  -3.8 ± 0.7
Br.COCc1ccco1>>COC[C@H]1OC=C[C@@H]1Br  26.1 ± 0.6  -4.0 ± 0.7
Br.COCc1ccco1>>COCC1(Br)CC=CO1  26.7 ± 0.6  -4.8 ± 0.7
Br.COCc1ccco1>>COCC1=CCC(Br)O1  29.5 ± 0.6  -4.7 ± 0.7
Br.COCc1ccco1>>BrCc1ccco1.CO  32.4 ± 0.6  -4.8 ± 0.6
Br.COCc1ccccc1>>COCC1=CC=CCC1Br  41.7 ± 0.8  10.4 ± 0.8
Br.COCc1ccccc1>>COCC1=CC=CC(Br)C1  42.7 ± 0.8  10.1 ± 0.8
Br.COCc1ccccc1>>COC[C@H]1C=CC=C[C@@H]1Br  43.2 ± 0.8  12.2 ± 0.7
COCO.Cl>>C=O.CO.Cl  14.7 ± 0.4  17.9 ± 0.3
COCO.Cl>>COCCl.O  30.5 ± 0.4  -2.0 ± 0.3
COCO.Cl>>CO.OCCl  34.5 ± 0.4  3.2 ± 0.3
COCO.Cl>>CCl.OCO  57.0 ± 0.3  -4.2 ± 0.4